Computed reactions and their energies (gas phase, no zero-point energy; reactants and products apart; closed-shell steps only; from a machine-learned potential)

# Br.COC(=O)Cc1ccc(C#N)cc1

| product | reaction energy (kcal/mol) |
|---|---|
| COC(=O)Cc1ccc(C(=N)Br)cc1 | -5.5 ± 1.0 |
| COC(=O)Br.Cc1ccc(C#N)cc1 | +5.6 ± 1.0 |
| CO[C]O.N#Cc1ccc(CBr)cc1 | +52.0 ± 1.0 |

# CC#CCC(=O)OCC(C)C

| product | reaction energy (kcal/mol) |
|---|---|
| C=C(C)C.CC#CCC(=O)O | +13.7 ± 0.4 |
| CC#C/C=C(/O)OCC(C)C | +22.0 ± 0.4 |
| CC#CC=C=O.CC(C)CO | +38.6 ± 0.5 |
| CC1=C=CC(OCC(C)C)O1 | +56.0 ± 0.4 |

# CC(=O)CCOC(C)=O.Cl

| product | reaction energy (kcal/mol) |
|---|---|
| CC(=O)OCCC(C)(O)Cl | -8.9 ± 0.7 |
| CC(=O)OCCCl.C[C]O | +63.3 ± 0.7 |

# CCO.COC(=O)CN

| product | reaction energy (kcal/mol) |
|---|---|
| CCOC(O)(CN)OC | -0.1 ± 0.6 |
| CCOC(=O)CN.CO | +0.1 ± 0.6 |
| CC(O)C(=O)CN.CO | +9.5 ± 0.6 |
| CCOC(=O)OC.CN | -3.8 ± 0.6 |
| CO.NCC(=O)CCO | +11.1 ± 0.6 |
| CCNCC(=O)OC.O | -4.3 ± 0.6 |
| COC(O)(CN)CCO | +4.2 ± 0.6 |

# OCCc1ccc(CCO)o1

| product | reaction energy (kcal/mol) |
|---|---|
| C=C1CC=C(CCO)O1.C=O | +37.4 ± 0.4 |
| C=Cc1ccc(CCO)o1.O | +10.9 ± 0.4 |
| OC/C=C1/C=CC(CCO)O1 | +16.3 ± 0.4 |
| C=O.Cc1ccc(CCO)o1 | +18.7 ± 0.4 |

# [N-]=[N+]=NCC(=O)OCC=O

| product | reaction energy (kcal/mol) |
|---|---|
| N#N.N=CC(=O)OCC=O | -50.8 ± 0.7 |
| N=N/N=C\C(=O)OCC=O | +18.8 ± 0.7 |
| C=N/N=N\C(=O)OCC=O | +20.4 ± 0.7 |

# COOc1ccco1

| product | reaction energy (kcal/mol) |
|---|---|
| COC1C=COC1=O | -62.8 ± 0.3 |

# COC(=O)Cc1ccc(F)cc1.[SiH4]

| product | reaction energy (kcal/mol) |
|---|---|
| COC(Cc1ccc(F)cc1)O[SiH3] | -25.0 ± 0.9 |
| COC(=O)CC1=CC([SiH3])C(F)=CC1 | +1.9 ± 0.9 |
| C.O=C(Cc1ccc(F)cc1)O[SiH3] | -41.2 ± 0.9 |
| COC(=O)[SiH3].Cc1ccc(F)cc1 | 0.0 ± 0.9 |

# C=CCCC(=O)OCc1ccc(C#N)cc1

| product | reaction energy (kcal/mol) |
|---|---|
| N#Cc1ccc(COC2(O)CC=CC2)cc1 | +8.4 ± 1.1 |

# CC(C)=C(S)Cl.CO[C]C1=NS1

| product | reaction energy (kcal/mol) |
|---|---|
| CO[C@@]1(C2=NS2)C(C)(C)[C@@]1(S)Cl | -56.3 ± 0.8 |
| COC(SC(Cl)=C(C)C)C1=NS1 | -63.8 ± 0.8 |
| CO[C]C1SN1C(C)(C)C(=S)Cl | -25.7 ± 0.8 |

# CCC(CC=C=O)O/C=N/S

| product | reaction energy (kcal/mol) |
|---|---|
| C/C=C\CC=C=O.O=CNS | +11.7 ± 0.8 |
| CC/C=C\C=C=O.O=CNS | +7.7 ± 0.8 |
| CCC(CC=C=O)O/C=[NH+]/[S-] | +12.1 ± 0.8 |
| C/C=C/CC=C=O.O/C=N/S | +16.9 ± 0.8 |

# COC(=O)CSC

| product | reaction energy (kcal/mol) |
|---|---|
| C=C(O)OC.C=S | +50.0 ± 0.5 |
| CO/C(O)=C\SC | +27.4 ± 0.5 |
| CO/C(O)=C/SC | +21.7 ± 0.5 |
| CO.CSC=C=O | +40.2 ± 0.5 |
| COC1(O)CSC1 | +22.2 ± 0.5 |
| CO.O=C1CSC1 | +32.8 ± 0.5 |
| C=[S+][CH2-].COC=O | +61.6 ± 0.5 |
| C.C=[S+][CH2-].O=C=O | +37.8 ± 0.5 |